Calculated relative energies of isomers, kcal/mol (electronic energies, gas phase; best shapes found)

CN1CC(=O)OC1=N  0.0
CN1C=NOC(=O)C1  44.1 ± 0.6
CN1C=NOC(O)=C1  66.5 ± 0.6
CN(C=C=O)/C=N\O  80.6 ± 0.6

O=C1CS/C(=C\S)CS1  0.0
CC(=O)SCC(=S)C=S  12.5 ± 0.6
C=C(C=S)SCC(=O)S  15.5 ± 0.6
C=C1SCC(=S)OC1S  18.5 ± 0.6
O=C=CS/C(=C\S)CS  27.6 ± 0.7
C=C1OC(S)C(=S)CS1  28.3 ± 0.6

C=C/N=C/C=C/Cl  0.0
ClC/C=C1/CC=N1  9.3 ± 0.5
C=CN=C=CCCl  11.1 ± 0.5
CC1N=C1/C=C/Cl  18.5 ± 0.5
CC1N=C1/C=C\Cl  19.3 ± 0.5
ClCC1[C]N=CC1  49.1 ± 2.1

C=C(S)C(=O)F  0.0
C=C(F)C(=O)S  9.7 ± 0.4
O=C(F)C[C]S  47.5 ± 0.4
F[C@]12C[C@@]1(S)O2  79.7 ± 0.4